Addition, calculated barrier and reaction energy (gas phase, no zero-point energy; relative to separate molecules; closed-shell steps only; machine-learned potential, ±0.8 kcal/mol)

(barrier, reaction energy; kcal/mol)
- NC1(S)C=CC1.NCC1=C(O)N1 → N/C=C1\N[C@]1(O)[C@@H]1C[C@@](N)(S)C1: 25.3, -68.1
- CC1C=CC=N1.N=C1CSC1 → C[C@H]1C[C@H](NC2=CSC2)C=N1: 38.6, -9.5
- Cc1c[nH]cn1.NNC[SiH3] → CC1=NCNC1[SiH2]CNN: 39.8, -0.4
- CC1(OF)CN1.CSC(=O)C=S → CS/C(O)=C/S[C@H]1N[C@]1(C)OF: 44.8, -10.1
- C=C1CN1.N=C(F)CF → NC(F)(CF)CC1=CN1: 52.9, +5.0
- Cc1ncoc1C.N=C(F)CF → CC1=N[C@H]([C@H](F)C(=N)F)O[C@H]1C: 62.2, -5.7